Lowest calculated barriers found (gas phase, electronic energies; products apart; closed-shell steps only)

**CCC(C)OC(=N)ON**

| product | barrier (kcal/mol) | reaction energy (kcal/mol) | kind |
|---|---|---|---|
| C=CCC.NOC(N)=O | 43.9 ± 0.6 | 1.4 ± 0.6 |  |
| C=CCC.N=C(O)ON | 61.7 ± 0.6 | 19.0 ± 0.6 |  |
| C/C=C\C.N=C(O)ON | 63.2 ± 0.6 | 17.6 ± 0.6 |  |
| CCC(C)O[C]N.N=O | 79.2 ± 0.6 | 61.5 ± 2.1 |  |
| C[C@H]1CC[C@@](N)(ON)O1 | 81.8 ± 0.6 | -5.4 ± 0.6 |  |